Easiest reactions found, calculated (electronic energies, gas phase; reactants and products apart)

C=C=C(C=C)C(C)Cl

| product | barrier (kJ/mol) | reaction energy (kJ/mol) | kind |
|---|---|---|---|
| C=C1CC=C1C(C)Cl | 156 ± 2 | -19 ± 2 | ring closure (ring of 4) |
| C#C/C(C=C)=C/C.Cl | 199 ± 2 | +73 ± 2 | loss of hydrogen chloride |
| C#C/C(=C\C)C(C)Cl | 204 ± 2 | -5 ± 2 | [1,5] hydrogen shift |
| C#C/C(C=C)=C\C.Cl | 212 ± 2 | +65 ± 2 | loss of hydrogen chloride |
| C=C=C(C=C)C=C.Cl | 216 ± 2 | +86 ± 2 | loss of hydrogen chloride |
| C=CC1(C=C)CC1Cl | 256 ± 9 | +7 ± 2 |  |
| C=CC#CC.C=CCl | 259 ± 2 | +109 ± 2 |  |
| C#C.CC#CC(C)Cl | 303 ± 2 | +173 ± 2 | loss of acetylene |

* * *

C=CC(OC#N)OC(F)(F)F

| product | barrier (kJ/mol) | reaction energy (kJ/mol) | kind |
|---|---|---|---|
| O=C=NC/C=C\OC(F)(F)F | 82 ± 3 | -101 ± 3 | [3,3] sigmatropic shift |
| C=CC(N=C=O)OC(F)(F)F | 164 ± 3 | -105 ± 3 | [1,3] shift of a group |
| C=C=COC(F)(F)F.N=C=O | 192 ± 3 | +32 ± 3 | loss of isocyanic acid |
| C=C=COC#N.OC(F)(F)F | 329 ± 3 | +127 ± 3 |  |
| C=CC=O.O=C=NC(F)(F)F | 337 ± 3 | -54 ± 3 |  |
| N=C1C=CC(OC(F)(F)F)O1 | 345 ± 3 | -113 ± 3 |  |

* * *

FC1(Cl)C=N1

| product | barrier (kJ/mol) | reaction energy (kJ/mol) | kind |
|---|---|---|---|
| [C-]#[N+]C(F)Cl | 200 ± 1 | -55 ± 1 |  |
| FC1=NC1Cl | 205 ± 2 | +11 ± 1 | [1,3] shift of a group |
| N#CC(F)Cl | 233 ± 2 | -129 ± 1 |  |
| FC1N=C1Cl | 234 ± 2 | -7 ± 1 | [1,3] shift of a group |
| FN1C=C1Cl | 309 ± 2 | +257 ± 2 | [1,3] shift of a group |

* * *

C/C=N/CC=O.CC#C/C=N/Br

| product | barrier (kJ/mol) | reaction energy (kJ/mol) | kind |
|---|---|---|---|
| C=CN(CC=O)C(C#CC)NBr | 139 ± 4 | -28 ± 4 | addition |
| CC(=C=C=NBr)C(C)NCC=O | 144 ± 4 | -46 ± 4 | addition |
| CC1=C=CN(Br)N(CC=O)C1C | 172 ± 4 | +80 ± 4 | [4+2] cycloaddition |

* * *

C/C(=C/COCN)NO

| product | barrier (kJ/mol) | reaction energy (kJ/mol) | kind |
|---|---|---|---|
| C=C/C(C)=N/O.NCO | 153 ± 3 | +1 ± 3 |  |
| C[C@H](NO)[C@H]1COCN1 | 295 ± 3 | -28 ± 3 |  |

* * *

C=C(N)C(O)CN(C)O

| product | barrier (kJ/mol) | reaction energy (kJ/mol) | kind |
|---|---|---|---|
| CN(O)C[C@H]1O[C@]1(C)N | 215 ± 3 | +45 ± 3 |  |
| C=NCC(O)C(=C)N.O | 244 ± 3 | -86 ± 3 | loss of water |
| C=C(N)C(O)/C=N/C.O | 271 ± 3 | -102 ± 3 | loss of water |